Loss of propene, calculated barrier and reaction energy (electronic energies, gas phase; products apart; closed-shell steps only; from a machine-learned potential)

(barrier, reaction energy; kcal/mol)
- C=CC/[S+]=C/C=[B-](O)O → C=CC.O[B-](O)=CC#[S+]: 46.6 ± 0.6, 15.6 ± 0.6
- C/C=C(/C=O)OCCC → C=CC.CCC(=O)C=O: 49.4 ± 0.4, 9.2 ± 0.4
- C=CCC(=O)CC=O → C=CC.O=C=CC=O: 56.6 ± 0.4, 19.7 ± 0.3
- C=CCCCOC → C=CC.C=COC: 57.7 ± 2.0, 19.2 ± 0.3
- CC/C(C)=C\NC(C)C → C=CC.CCC(C)C=N: 58.0 ± 0.7, 19.7 ± 0.6
- C=CCC(=O)CC(=O)CC#N → C=CC.N#CCC(=O)C=C=O: 60.1 ± 0.8, 21.9 ± 0.8
- CCCOC(C)OC(=O)O → C=CC.CC(O)OC(=O)O: 70.0 ± 0.4, 16.3 ± 0.4
- CC/C(C)=C\NC(C)C → C=CC.CC/C(C)=C\N: 75.5 ± 0.6, 20.3 ± 0.6
- C=C(C)C(O)(O)CN → C=CC.NCC(=O)O: 80.0 ± 0.6, 3.9 ± 0.6
- CC(C)C(=O)CC=O → C=CC.O=CCC=O: 84.2 ± 0.4, 32.4 ± 0.3